Computed reactions, easiest found (electronic energies, gas phase; reactants and products apart; from a machine-learned potential, ±1.8 kJ/mol)

Start: BO.NC1=CC1
  N[C@H]1C[C@@H]1BO   barrier 11 kJ/mol, ΔE = -238 kJ/mol  (addition)
  C=C(N)CBO   barrier 20 kJ/mol, ΔE = -289 kJ/mol
  C=C(N)C1[BH2-][OH+]1   barrier 44 kJ/mol, ΔE = -51 kJ/mol
  BO.N=C1CC1   barrier 95 kJ/mol, ΔE = -55 kJ/mol
  BOC1(N)CC1   barrier 111 kJ/mol, ΔE = -159 kJ/mol  (addition)
  NC1=C(BO)C1.[H][H]   barrier 138 kJ/mol, ΔE = -44 kJ/mol